Easiest reactions found, calculated (electronic energies, gas phase; reactants and products apart; closed-shell steps only; machine-learned potential)

**C/C(C=N)=C(/C)NCl**

| product | barrier (kcal/mol) | reaction energy (kcal/mol) | kind |
|---|---|---|---|
| C=C(C=N)C(C)=N.Cl | 35 ± 1 | -11 ± 1 | loss of hydrogen chloride |
| CC(=N)C(C)(Cl)C=N | 38 ± 2 | -27 ± 1 | [1,3] shift of a group |
| C[C@@]1(Cl)N[C@@]1(C)C=N | 41 ± 2 | -13 ± 1 |  |

**CCC(C=O)C=O**

| product | barrier (kcal/mol) | reaction energy (kcal/mol) | kind |
|---|---|---|---|
| CC/C=C\OC=O | 51 ± 1 | -3 ± 1 | [1,3] shift of a group |
| CC/C(C=O)=C/O | 58 ± 1 | -6 ± 1 | [1,3] hydrogen shift |
| C=O.CCC=C=O | 68 ± 1 | 29 ± 1 | loss of formaldehyde |

**C/N=C\N=C/C#N**

| product | barrier (kcal/mol) | reaction energy (kcal/mol) | kind |
|---|---|---|---|
| C=N/C=N\CC#N | 31 ± 1 | -1 ± 1 | [1,5] hydrogen shift |

**CC[C@@H]1CN[C@]1(Cl)Br**

| product | barrier (kcal/mol) | reaction energy (kcal/mol) | kind |
|---|---|---|---|
| Br.CCC1CN=C1Cl | 21 ± 1 | 15 ± 1 | loss of hydrogen bromide |
| CCC1CN=C1Br.Cl | 27 ± 1 | 14 ± 1 | loss of hydrogen chloride |
| C=CCC.N=C(Cl)Br | 70 ± 2 | 17 ± 1 | retro-[2+2] cycloaddition |

**CC(=S)/C(C)=C1/SCC1(C)N**

| product | barrier (kcal/mol) | reaction energy (kcal/mol) | kind |
|---|---|---|---|
| C=C(C)N.CC(=S)C(C)=C=S | 57 ± 1 | 22 ± 1 | retro-[2+2] cycloaddition |

**C=C/C=C(\C=C\C)C(C)N**

| product | barrier (kcal/mol) | reaction energy (kcal/mol) | kind |
|---|---|---|---|
| C[C@@H]1C=C([C@@H](C)N)C=CC1 | 32 ± 1 | -19 ± 1 | ring closure (ring of 6) |

**C=NC(C)C.NC(=C=S)CCl**

| product | barrier (kcal/mol) | reaction energy (kcal/mol) | kind |
|---|---|---|---|
| C=N[C@@H](C)C[C@@H](S)C(=N)CCl | 41 ± 1 | -28 ± 1 |  |

**CN/N=C(\N)C(C)(C)C**

| product | barrier (kcal/mol) | reaction energy (kcal/mol) | kind |
|---|---|---|---|
| C=N.CC(C)(C)C(=N)N | 69 ± 1 | 1 ± 1 |  |
| C.CC(C)(C)C(=N)N=N | 72 ± 1 | 23 ± 1 | loss of methane |